Calculated reaction energies (gas phase, no zero-point energy; reactants and products apart; closed-shell steps only; machine-learned potential)

Start: C[SiH2]CC(C)(O)CSS

| product | reaction energy (kcal/mol) |
|---|---|
| C[SiH2]/C=C(\C)CSS.O | 15.4 ± 0.6 |
| C=C(C[SiH2]C)CSS.O | 14.4 ± 0.6 |
| C[SiH2]CC(C)(O)C=S.S | 23.9 ± 0.6 |
| CC(=O)CSS.C[SiH2]C | 10.5 ± 0.6 |
| CSS.C[SiH2]CC(C)=O | 9.2 ± 0.6 |
| C.C[SiH2]CC(=O)CSS | 7.6 ± 0.6 |

Start: C/C(N)=C(/CP)ON

| product | reaction energy (kcal/mol) |
|---|---|
| C=C(ON)C(C)=N.P | 17.0 ± 0.6 |

Start: CC1=C2C=NC(=O)C(O1)O2

| product | reaction energy (kcal/mol) |
|---|---|
| C[C@@]12OC3=NC=C1O[C@H]3O2 | 59.7 ± 2.1 |
| C=C1OC2OC1=CNC2=O | -9.2 ± 0.7 |
| C=C1O[C@@H]2O[C@]13CN3C2=O | 3.4 ± 0.7 |

Start: CP/C=C/CCN

| product | reaction energy (kcal/mol) |
|---|---|
| C=CCPC.C=N | 22.9 ± 0.5 |
| C/C=C/PC.C=N | 21.4 ± 0.5 |

Start: C=CC1=P(C)=C1.NCNS

| product | reaction energy (kcal/mol) |
|---|---|
| C/C=C1/C(N(S)CN)P1C | -25.2 ± 0.7 |

Start: N=C1NNCO1.N=CC1(S)CC1

| product | reaction energy (kcal/mol) |
|---|---|
| NC(NC1=NNCO1)C1(S)CC1 | -21.4 ± 0.8 |

Start: COc1ccc(/C=C/CO)cc1

| product | reaction energy (kcal/mol) |
|---|---|
| COc1ccc(CC2CO2)cc1 | 13.0 ± 0.5 |

Start: N/C=C(/O)F

| product | reaction energy (kcal/mol) |
|---|---|
| F.NC=C=O | 12.4 ± 0.4 |
| NCC(=O)F | -24.0 ± 0.4 |

Start: CC(=O)[C@@]12CC[C@@H]1O[C@H]2C

| product | reaction energy (kcal/mol) |
|---|---|
| C/C=C(/CCC=O)C(C)=O | -21.0 ± 0.4 |
| C=COC1CC/C1=C(\C)O | 9.0 ± 0.4 |
| CC(=O)C1=CCC1.CC=O | 7.3 ± 0.4 |
| CC(=O)[C@]1([C@H](C)O)C=CC1 | -6.3 ± 0.4 |
| C=C(O)[C@@]12CC[C@@H]1O[C@H]2C | 10.1 ± 0.4 |

Start: CC(=O)O.NCCC(=O)O

| product | reaction energy (kcal/mol) |
|---|---|
| CC(O)(O)OC(=O)CCN | 2.1 ± 0.7 |

Start: C=CC(=C)C.N#Cc1ccc(CC(=O)O)cc1

| product | reaction energy (kcal/mol) |
|---|---|
| C=C[C@@]1(C)C[C@H]2C=C(CC(=O)O)[C@@H]1C=C2C#N | 2.2 ± 1.2 |

Start: CCOC(C)(C#CS)CC

| product | reaction energy (kcal/mol) |
|---|---|
| CCOC(C)(C=C=S)CC | -13.8 ± 0.7 |
| CCC(C)=C=C=S.CCO | 8.9 ± 0.7 |
| CC=O.CCC(C)=C=CS | 3.5 ± 0.7 |
| C=C.CCOC(C)=C=CS | 22.7 ± 0.7 |